Lowest calculated barriers found (gas phase, no zero-point energy; products apart; closed-shell steps only; from a machine-learned potential, ±0.6 kcal/mol)

reaction, reaction energy, barrier (kcal/mol)
CNOCC(C)(C)Cl >> CNOC=C(C)C.Cl  18  51
CNOCC(C)(C)Cl >> C=C(C)CONC.Cl  22  53
CNOCC(C)(C)Cl >> C=N.CC(C)(Cl)CO  -19  59
CNOCC(C)(C)Cl >> CNOCC(C)CCl  4  71
C#CC(Br)(C#C)C=O >> C#CC(Br)C#C.[C-]#[O+]  -3  63
C#CC(Br)(C#C)C=O >> C#CC1OC=C=C1Br  29  69
N#C/C(F)=C\NO >> N=C=C(F)/C=N/O  16  49
N#C/C(F)=C\NO >> N#CC(F)=C=N.O  -10  70